Calculated reactions, lowest barriers found (electronic energies, gas phase; relative to separate molecules; products apart, ions in contact; closed-shell steps only)

**C/C=C(/C)CC(=O)N(S)CF**

| product | barrier (kcal/mol) | reaction energy (kcal/mol) | kind |
|---|---|---|---|
| C[C@H]1C(C(=O)N(S)CF)[C@@H]1C | 67.3 ± 0.8 | +4.2 ± 0.8 |  |
| CC1=C[C@H](N(S)CF)O[C@H]1C | 83.6 ± 0.8 | +8.4 ± 0.8 |  |

* * *

**C/C=C(\C)N(OC)SCC**

| product | barrier (kcal/mol) | reaction energy (kcal/mol) | kind |
|---|---|---|---|
| C=O.CCS/N=C(\C)CC | 22.1 ± 0.7 | -29.9 ± 0.7 | loss of formaldehyde |
| C=O.CCS/N=C(/C)CC | 25.7 ± 0.7 | -29.6 ± 0.7 | loss of formaldehyde |
| CCSN1[C@H](C)[C@@]1(C)OC | 39.9 ± 2.2 | -20.5 ± 0.7 |  |
| CCS/N=C(/C)C(C)OC | 42.2 ± 2.1 | -40.4 ± 0.7 | [1,3] shift of a group |
| C/C=C(\C)N(CO)SCC | 73.2 ± 2.1 | -37.4 ± 0.7 |  |

* * *

**C#CC(=N)C(C)(F)N=C**

| product | barrier (kcal/mol) | reaction energy (kcal/mol) | kind |
|---|---|---|---|
| C/C(F)=N/CC=C=C=N | 33.2 ± 0.6 | -0.9 ± 0.6 | [3,3] sigmatropic shift |
| C=NC1(C)C(=N)/C1=C/F | 58.7 ± 0.6 | +21.1 ± 0.6 |  |
| C=C=C=N.C=NC(=C)F | 65.7 ± 0.7 | +34.2 ± 0.6 |  |

* * *

**C=C1CCCC(C)C1=C**

| product | barrier (kcal/mol) | reaction energy (kcal/mol) | kind |
|---|---|---|---|
| CC1CCCC2=C1CC2 | 44.2 ± 0.4 | +8.3 ± 0.4 | ring closure (ring of 4) |
| C=C1CCC[C@H]2C[C@@]12C | 75.7 ± 2.1 | +7.3 ± 0.4 |  |

* * *

**C[C@]1(F)C[C@@H]2O[C@@H]2C1=O**

| product | barrier (kcal/mol) | reaction energy (kcal/mol) | kind |
|---|---|---|---|
| C=C1C[C@@H]2O[C@@H]2C1=O.F | 59.3 ± 0.6 | +12.2 ± 0.6 | loss of hydrogen fluoride |
| CC1=C[C@@H]2O[C@@H]2C1=O.F | 60.1 ± 0.6 | +12.1 ± 0.6 | loss of hydrogen fluoride |
| C[C@]1(F)C[C@@H](C=O)C1=O | 60.5 ± 2.1 | -2.0 ± 0.6 |  |
| C[C@]1(F)C=C[C@H](O)C1=O | 64.0 ± 0.6 | -10.3 ± 0.6 |  |
| C[C@]1(F)C[C@@H]2OC2=C1O | 82.1 ± 0.6 | +70.7 ± 0.6 | [1,3] hydrogen shift |
| CC1(F)C=COC=C1O | 92.8 ± 0.6 | -4.1 ± 0.6 |  |

* * *

**C=COOOC.CCSBr**

| product | barrier (kcal/mol) | reaction energy (kcal/mol) | kind |
|---|---|---|---|
| C=CO[O-].CC[S+](Br)OC | 17.1 ± 0.7 | +3.9 ± 2.1 | substitution at oxygen |

* * *

**FC1N=C1CBr.SN=C1CCC1**

| product | barrier (kcal/mol) | reaction energy (kcal/mol) | kind |
|---|---|---|---|
| FC1/C(=C\Br)N1C1(NS)CCC1 | 32.4 ± 0.8 | -6.2 ± 0.8 | addition |

* * *

**OC1CC/C1=C(/F)S**

| product | barrier (kcal/mol) | reaction energy (kcal/mol) | kind |
|---|---|---|---|
| F.OC1CCC1=C=S | 48.9 ± 0.6 | +12.5 ± 0.6 | loss of hydrogen fluoride |
| O[C@H]1CC[C@H]1C(F)=S | 54.0 ± 0.6 | -11.2 ± 0.6 | [1,3] hydrogen shift |
| FC(=S)C1=CCC1.O | 58.0 ± 0.6 | +2.9 ± 0.6 | loss of water |
| F/C(S)=C1\C=CC1.O | 73.8 ± 0.6 | +17.5 ± 0.6 | loss of water |
| CC/C(C=O)=C(/F)S | 79.9 ± 0.6 | -18.6 ± 0.6 |  |

* * *

**C=C1CC[SiH2]N=C1C**

| product | barrier (kcal/mol) | reaction energy (kcal/mol) | kind |
|---|---|---|---|
| CC1=C(C)N=[SiH]CC1 | 60.8 ± 2.1 | +23.4 ± 0.6 | [1,5] hydrogen shift |
| C=C1CC[SiH2]NC1=C | 62.5 ± 0.6 | +1.2 ± 0.6 | [1,3] hydrogen shift |
| C=C1CC[SiH]=[NH+][C-]1C | 64.5 ± 0.6 | +28.3 ± 0.6 | [1,2] hydrogen shift |
| C=CC(=C)/C(C)=N\[SiH3] | 78.9 ± 0.6 | +27.6 ± 0.6 |  |
| C=CC(=C)C(C)N=[SiH2] | 88.4 ± 0.6 | +52.0 ± 0.6 |  |

* * *

**C=C(CN)C1=CCCS1**

| product | barrier (kcal/mol) | reaction energy (kcal/mol) | kind |
|---|---|---|---|
| C=C=C1CCCS1.C=N | 61.3 ± 0.6 | +38.7 ± 0.6 |  |
| C=C(CN)C(=S)/C=C\C | 76.5 ± 0.6 | +16.0 ± 0.6 |  |

* * *

**CC[C@]1(C)O[C@@H](N)C1=S**

| product | barrier (kcal/mol) | reaction energy (kcal/mol) | kind |
|---|---|---|---|
| CCC(C)(O)C(=S)C=N | 35.8 ± 0.7 | -6.1 ± 0.6 |  |
| CC[C@]1(C)OC(=[NH2+])[C@H]1[S-] | 37.0 ± 0.6 | +7.2 ± 0.6 | [1,2] hydrogen shift |
| CCC([S-])(C=[NH2+])C(C)=O | 45.1 ± 0.6 | -0.9 ± 0.6 |  |
| CC[C@]1(C)O[C@@H]2S[C@@]21N | 46.4 ± 0.6 | +8.9 ± 0.6 |  |

* * *

**C[Si](C)(Cl)C[SiH3]**

| product | barrier (kcal/mol) | reaction energy (kcal/mol) | kind |
|---|---|---|---|
| C[SiH](C)C[SiH2]Cl | 59.4 ± 0.4 | +3.4 ± 0.4 |  |
| C=[Si](C)C.[SiH3]Cl | 64.0 ± 0.4 | +59.9 ± 0.5 |  |
| C[Si](C)=C[SiH3].Cl | 74.5 ± 0.4 | +74.9 ± 0.4 | loss of hydrogen chloride |
| C=[SiH2].C[SiH](C)Cl | 75.4 ± 0.4 | +56.3 ± 0.4 |  |
| C=[Si](C)C[SiH3].Cl | 79.7 ± 0.4 | +80.9 ± 0.4 | loss of hydrogen chloride |
| C[Si](C)([SiH3])CCl | 93.2 ± 0.5 | +46.4 ± 0.4 |  |